Calculated start, saddle point and product (electronic energies, gas phase; ±2 kcal/mol)

CC1=C(O)C(C)(O)NO1 → CC(=O)[C@@]1(O)N[C@@]1(C)O ([1,3] shift of a group)

Start (Å)
C 1.72 -2.01 0.66
C 0.98 -0.83 0.14
C -0.32 -0.61 -0.03
O -1.36 -1.44 0.24
C -0.52 0.81 -0.46
C -1.04 1.71 0.65
O -1.35 0.85 -1.60
N 0.86 1.21 -0.85
O 1.74 0.28 -0.16
H 2.43 -2.37 -0.09
H 1.02 -2.80 0.90
H 2.28 -1.74 1.55
H -2.02 -1.31 -0.45
H -1.16 2.73 0.28
H -2.00 1.33 1.02
H -0.32 1.73 1.46
H -1.75 1.72 -1.65
H 0.93 0.90 -1.82

Saddle point (Å), 29.2 kcal/mol above the start
C 0.45 -2.33 1.29
C -0.34 -1.22 0.65
C 0.25 -0.35 -0.26
O 1.44 -0.59 -0.84
C -0.37 1.03 -0.33
C -0.32 1.56 -1.77
O 0.40 1.96 0.45
N -1.73 0.87 0.03
O -1.51 -0.98 1.06
H -0.01 -3.28 1.06
H 0.43 -2.20 2.37
H 1.47 -2.33 0.93
H 1.95 0.23 -0.86
H -0.91 0.92 -2.41
H -0.72 2.57 -1.78
H 0.71 1.59 -2.12
H 0.47 1.60 1.33
H -1.87 1.22 0.98

Product (Å), -31.1 kcal/mol from the start
C 0.64 -2.15 1.29
C -0.16 -0.90 1.14
C -0.26 -0.31 -0.23
O 0.25 -1.13 -1.23
C -0.23 1.20 -0.34
C 0.43 1.85 -1.51
O -0.14 1.98 0.78
N -1.45 0.45 -0.59
O -0.70 -0.33 2.08
H 0.21 -2.94 0.69
H 0.67 -2.43 2.34
H 1.65 -1.98 0.92
H -0.39 -1.11 -1.94
H 0.36 1.23 -2.39
H -0.07 2.80 -1.71
H 1.47 2.04 -1.29
H -0.43 1.46 1.55
H -2.08 0.51 0.21

Bond lengths, start to saddle to product (Å; atoms in order): N8–O9 1.46, 2.13, 2.88; C3–N8 2.31, 2.34, 1.46


CB/C(OCF)=C1/CN1S → C=C(N=[SH+])/C(=[BH-]\C)OCF (ring opening)

Start (Å)
C -0.22 2.25 0.89
B 0.75 1.03 0.87
C 0.43 -0.28 0.12
O 1.34 -1.35 0.09
C 2.52 -1.06 -0.54
F 2.35 -1.03 -1.91
C -0.73 -0.53 -0.52
C -1.63 -1.44 -1.18
N -2.01 -0.06 -0.74
S -3.10 0.19 0.55
H 0.33 3.19 0.87
H -0.76 2.24 1.84
H -0.97 2.25 0.10
H 1.79 1.07 1.45
H 2.91 -0.08 -0.25
H 3.22 -1.86 -0.31
H -1.60 -1.57 -2.25
H -2.02 -2.27 -0.60
H -2.52 -0.61 1.47

Saddle point (Å), 22.9 kcal/mol above the start
C -0.19 2.31 0.88
B 0.57 0.94 0.98
C 0.18 -0.31 0.23
O 1.02 -1.45 0.27
C 2.21 -1.30 -0.38
F 2.03 -1.37 -1.75
C -0.87 -0.48 -0.65
C -1.14 -1.59 -1.49
N -2.09 0.16 -0.75
S -2.93 0.55 0.59
H 0.51 3.15 0.95
H -0.89 2.43 1.72
H -0.78 2.43 -0.03
H 1.56 0.87 1.64
H 2.67 -0.33 -0.17
H 2.85 -2.13 -0.09
H -1.73 -1.43 -2.38
H -0.85 -2.59 -1.19
H -2.04 0.22 1.56

Product (Å), +14.4 kcal/mol from the start
C -0.13 2.43 0.57
B 0.61 1.07 0.69
C 0.22 -0.26 0.03
O 1.06 -1.36 0.07
C 2.40 -1.14 -0.20
F 2.57 -0.99 -1.56
C -1.04 -0.60 -0.56
C -1.31 -1.83 -1.10
N -2.04 0.41 -0.66
S -3.11 0.42 0.55
H 0.60 3.24 0.45
H -0.64 2.64 1.51
H -0.86 2.50 -0.23
H 1.59 1.03 1.38
H 2.78 -0.24 0.27
H 2.93 -2.03 0.11
H -2.28 -2.02 -1.54
H -0.54 -2.58 -1.15
H -2.70 -0.61 1.33

Bond lengths, start to saddle to product (Å; atoms in order): C8–N9 1.50, 2.13, 2.39


[N-]=[N+]=N/C=C/C(F)F → FC(F)C1C=N1.N#N (loss of nitrogen)

Start (Å)
C -0.34 -0.78 0.13
C 0.32 0.27 -0.36
N 1.22 0.10 -1.43
N 1.80 1.14 -1.79
N 2.39 2.01 -2.22
C -1.30 -0.65 1.26
F -0.89 -1.44 2.29
F -1.35 0.63 1.72
H -0.20 -1.77 -0.28
H 0.19 1.27 0.04
H -2.31 -0.95 1.00

Saddle point (Å), 32.9 kcal/mol above the start
C -0.52 -0.71 0.03
C 0.29 0.34 -0.31
N 1.36 -0.02 -1.02
N 1.87 1.35 -1.93
N 2.69 1.92 -2.40
C -1.34 -0.71 1.27
F -0.76 -1.46 2.24
F -1.46 0.55 1.76
H -0.45 -1.64 -0.52
H 0.18 1.32 0.14
H -2.34 -1.10 1.11

Product (Å), -26.7 kcal/mol from the start
C -0.57 -0.87 -0.16
C -0.13 0.43 -0.61
N 0.84 -0.27 -0.20
N 2.28 2.46 -1.34
N 3.33 2.67 -1.56
C -1.20 -1.05 1.19
F -0.65 -2.11 1.84
F -0.99 0.05 1.96
H -0.78 -1.67 -0.86
H -0.32 1.41 -1.02
H -2.28 -1.22 1.13

Changing bonds at start, saddle and product (Å; atoms numbered as listed): N3–N4 1.24, 1.72, 3.29; C1–N3 2.37, 2.26, 1.53